Computed reactions and their energies (gas phase, electronic energies; relative to separate molecules; products apart, ions in contact; machine-learned potential)

reactant: N#CCC1C=CCC1.O=CO
product: N#CC[C@H]1CCC[C@H]1OC=O
reaction energy: -15 ± 1 kcal/mol

reactant: N#CCC1C=CCC1.O=CO
product: N#CC[C@H]1CC=C[C@@H]1C(O)O
reaction energy: -4 ± 1 kcal/mol

reactant: N#CCC1C=CCC1.O=CO
product: N#CCC1=CC(C(O)O)CC1
reaction energy: -4 ± 1 kcal/mol

reactant: N#CCC1C=CCC1.O=CO
product: N#CC[C@H]1CC[C@@H](OC=O)C1
reaction energy: -16 ± 1 kcal/mol

reactant: N#CCC1C=CCC1.O=CO
product: N#CC[C@H]1CC[C@H](OC=O)C1
reaction energy: -16 ± 1 kcal/mol

reactant: N#CCC1C=CCC1.O=CO
product: N#CC[C@H]1CC[C@@H](C=O)[C@H]1O
reaction energy: -6 ± 1 kcal/mol

reactant: N#CCC1C=CCC1.O=CO
product: N#CC[C@H]1CCC[C@@H]1C(=O)O
reaction energy: -29 ± 1 kcal/mol

* * *

reactant: C#[N+][O-].C1=CCCC1
product: C1=NO[C@H]2CCC[C@@H]12
reaction energy: -47 ± 1 kcal/mol

reactant: C#[N+][O-].C1=CCCC1
product: C=[N+]([O-])C1C=CCC1
reaction energy: -22 ± 1 kcal/mol

reactant: C#[N+][O-].C1=CCCC1
product: C1=CCCC1.[C-]#[N+]O
reaction energy: +15 ± 1 kcal/mol

* * *

reactant: C#[N+][O-].CC1C=CCC1
product: C[C@H]1CC[C@H]2ON=C[C@@H]12
reaction energy: -49 ± 1 kcal/mol

reactant: C#[N+][O-].CC1C=CCC1
product: CC1(/C=N\O)C=CCC1
reaction energy: -33 ± 1 kcal/mol

reactant: C#[N+][O-].CC1C=CCC1
product: C[C@H]1C=CC[C@@H]1/C=N\O
reaction energy: -35 ± 1 kcal/mol

* * *

reactant: C#[N+][O-].COC(=O)C1C=CCC1
product: CO[C@]1([C@@H]2C=CCC2)OC=NO1
reaction energy: -25 ± 1 kcal/mol

reactant: C#[N+][O-].COC(=O)C1C=CCC1
product: C#N.C[O+]([O-])C(=O)C1C=CCC1
reaction energy: +57 ± 1 kcal/mol

* * *

reactant: C#[N+][O-].O=C(O)C1C=CCC1
product: O=C(O)[C@H]1CC[C@@H]2ON=C[C@@H]21
reaction energy: -48 ± 1 kcal/mol

reactant: C#[N+][O-].O=C(O)C1C=CCC1
product: O=C(O)[C@H]1CC[C@@H]2C=NO[C@@H]21
reaction energy: -48 ± 1 kcal/mol

* * *

reactant: C#[N+][O-].CC(=O)CC1C=CCC1
product: CC(=O)C[C@H]1CC[C@@H]2ON=C[C@H]12
reaction energy: -49 ± 1 kcal/mol

reactant: C#[N+][O-].CC(=O)CC1C=CCC1
product: CC(=O)[C@H](/C=N\O)[C@H]1C=CCC1
reaction energy: -34 ± 1 kcal/mol

* * *

reactant: C#CCC1C=CCC1.C#[N+][O-]
product: C#CC[C@H]1CC[C@H]2ON=C[C@@H]12
reaction energy: -49 ± 1 kcal/mol

reactant: C#CCC1C=CCC1.C#[N+][O-]
product: C#CCC1(/C=N\O)C=CCC1
reaction energy: -33 ± 1 kcal/mol

* * *

reactant: C#[N+][O-].C=CC1C=CCC1
product: C1=C[C@H]([C@@H]2CC=NO2)CC1
reaction energy: -48 ± 1 kcal/mol

reactant: C#[N+][O-].C=CC1C=CCC1
product: C=C[C@H]1CC[C@@H]2C=NO[C@H]12
reaction energy: -48 ± 1 kcal/mol

* * *

reactant: C#[N+][O-].O=C(O)CC1C=CCC1
product: O=C(O)C[C@H]1CC[C@@H]2C=NO[C@H]12
reaction energy: -47 ± 1 kcal/mol

reactant: C#[N+][O-].O=C(O)CC1C=CCC1
product: O=C(CC1C=CCC1)O/C=N\O
reaction energy: -23 ± 1 kcal/mol

reactant: C#[N+][O-].O=C(O)CC1C=CCC1
product: C#[N+]OC1C=CCC1.C=C([O-])O
reaction energy: +69 ± 2 kcal/mol

* * *

reactant: C#CC1C=CCC1.C#[N+][O-]
product: C1=CC(c2cnoc2)CC1
reaction energy: -79 ± 1 kcal/mol

* * *

reactant: [SiH3]C1C=CCC1.c1ccoc1
product: C1=C[C@H]([SiH2][C@@H]2C=CCO2)CC1
reaction energy: -6 ± 1 kcal/mol

reactant: [SiH3]C1C=CCC1.c1ccoc1
product: [SiH3]C1=C[C@H]([C@H]2C=COC2)CC1
reaction energy: -9 ± 1 kcal/mol

reactant: [SiH3]C1C=CCC1.c1ccoc1
product: [SiH3][C@H]1C=CC[C@H]1[C@H]1C=CCO1
reaction energy: -5 ± 1 kcal/mol

reactant: [SiH3]C1C=CCC1.c1ccoc1
product: C1=C[C@H]([SiH2][C@H]2CC=CO2)CC1
reaction energy: -9 ± 1 kcal/mol

* * *

reactant: FC1C=CCC1.c1ccoc1
product: F[C@H]1CC[C@H]2[C@@H]1[C@@H]1C=C[C@H]2O1
reaction energy: -15 ± 1 kcal/mol

reactant: FC1C=CCC1.c1ccoc1
product: FC1=C[C@H]([C@H]2CC=CO2)CC1
reaction energy: -7 ± 1 kcal/mol

reactant: FC1C=CCC1.c1ccoc1
product: F[C@H]1CC=C[C@@H]1[C@H]1C=COC1
reaction energy: -6 ± 1 kcal/mol

reactant: FC1C=CCC1.c1ccoc1
product: FC1=C[C@H]([C@H]2C=COC2)CC1
reaction energy: -5 ± 1 kcal/mol

reactant: FC1C=CCC1.c1ccoc1
product: F[C@H]1C=CC[C@@H]1[C@@H]1C=CCO1
reaction energy: -5 ± 1 kcal/mol